Isomers by computed energy, kcal/mol (gas phase, electronic energies; best shapes found; from a machine-learned potential, ±0.6 kcal/mol)

| isomer | energy |
|---|---|
| CC#Cc1cnc(C)n1C | 0.0 |
| CC#Cc1cn(C)c(C)n1 | 2.0 |
| CC#Cc1c[n+](C)[c-]n1C | 34.3 |
| C=C=C=C1CN(C)[C]N1C | 59.0 |
| CC#C/C(=N/C)C1[C]N1C | 95.9 |

---

| isomer | energy |
|---|---|
| CCCO/C=N\C(N)=O | 0.0 |
| C/C=C\OCNC(N)=O | 4.8 |
| C=CCOCNC(N)=O | 7.9 |
| CC1COCN=C(N)O1 | 14.1 |
| C/C=C\OC/N=C(/N)O | 18.4 |
| C=CCOC/N=C(/N)O | 21.2 |
| C=C(C)O/C(N)=N\CO | 24.5 |
| CC(O)COCN=C=N | 30.4 |
| C=N[C@H](N)O[C@H](C)C=O | 31.4 |
| C=N[C@H](N)O[C@@H](C)C=O | 31.6 |